Isomers, calculated energies in kJ/mol (electronic energies, gas phase; best shapes found; from a machine-learned potential, ±3 kJ/mol)

isomer,energy
CC(N)(N)C(N)=C=C(N)N,0
CC(N)(N)C(N)C(=N)[C]N,75
CC(N)(N)C(N)C1=C(N)N1,160
CC(N)(N)C([NH3+])C1=C([NH-])N1,228